Computed reactions, easiest found (gas phase, electronic energies; relative to the pair in contact; products in contact; closed-shell steps only; from a machine-learned potential, ±3 kJ/mol)

{
 "reactant": "O=C1C=CC(=O)N1.[Br-]",
 "reactions_kj_mol": [
  {
   "product": "N=C([O-])/C=C\\C(=O)Br",
   "barrier": 237,
   "reaction_energy": 194
  },
  {
   "product": "O=[C-]NC(=O)/C=C/Br",
   "barrier": 334,
   "reaction_energy": 283
  }
 ]
}

---

{
 "reactant": "C#CCC1=CC(=O)NC1=O.[Br-]",
 "reactions_kj_mol": [
  {
   "product": "C=C=CBr.O=C1C=C=C([O-])N1",
   "barrier": 299,
   "reaction_energy": 275
  },
  {
   "product": "C#CCBr.O=C1C=C=C([O-])N1",
   "barrier": 411,
   "reaction_energy": 267,
   "type": "substitution at carbon"
  }
 ]
}

---

{
 "reactant": "O=C(O)CC1=CC(=O)NC1=O.[Br-]",
 "reactions_kj_mol": [
  {
   "product": "Br.O=C([O-])CC1=CC(=O)NC1=O",
   "barrier": 268,
   "reaction_energy": 118
  },
  {
   "product": "O=C1C=C(Br)CC([O-])(O)C(=O)N1",
   "barrier": 367,
   "reaction_energy": 225
  },
  {
   "product": "Br.O=C(O)CC1=CC([O-])=NC1=O",
   "barrier": 405,
   "reaction_energy": 141,
   "type": "hydrogen transfer between molecules"
  }
 ]
}

---

{
 "reactant": "NC1=CC(=O)NC1=O.[Br-]",
 "reactions_kj_mol": [
  {
   "product": "N=C1CC(=O)NC1=O.[Br-]",
   "barrier": 152,
   "reaction_energy": 49,
   "type": "hydrogen shift, carried by another molecule"
  },
  {
   "product": "N=C([O-])/C(N)=C\\C(=O)Br",
   "barrier": 215,
   "reaction_energy": 213
  },
  {
   "product": "N=C(Br)/C=C(/[O-])NC=O",
   "barrier": 406,
   "reaction_energy": 179
  }
 ]
}

---

{
 "reactant": "O=C1C=C(CCO)C(=O)N1.[Cl-]",
 "reactions_kj_mol": [
  {
   "product": "O=C1NC([O-])=CC1(O)CCCl",
   "barrier": 211,
   "reaction_energy": 77
  },
  {
   "product": "O=C1NC([O-])=CC1(CO)CCl",
   "barrier": 272,
   "reaction_energy": 84
  },
  {
   "product": "O=C1C=C=C([O-])N1.OCCCl",
   "barrier": 431,
   "reaction_energy": 201,
   "type": "substitution at carbon"
  }
 ]
}

---

{
 "reactant": "CSC1=CC(=O)NC1=O.[Cl-]",
 "reactions_kj_mol": [
  {
   "product": "CCl.O=C1C=C([S-])C(=O)N1",
   "barrier": 247,
   "reaction_energy": 16,
   "type": "substitution at carbon"
  },
  {
   "product": "C[S+](Cl)C1=C([O-])N=C([O-])C1",
   "barrier": 388,
   "reaction_energy": 104,
   "type": "addition"
  },
  {
   "product": "CSC#CC(=N)O.[C-]#[O+].[Cl-]",
   "barrier": 394,
   "reaction_energy": 217,
   "type": "loss of carbon monoxide"
  }
 ]
}

---

{
 "reactant": "O=C1C=C(c2ccco2)C(=O)N1.[Cl-]",
 "reactions_kj_mol": [
  {
   "product": "N=C([O-])/C(=C\\C(=O)Cl)c1ccco1",
   "barrier": 241,
   "reaction_energy": 171
  }
 ]
}

---

{
 "reactant": "N#CCC1=CC(=O)NC1=O.[Cl-]",
 "reactions_kj_mol": [
  {
   "product": "Cl.N#C/C=C1\\C=C([O-])NC1=O",
   "barrier": 37,
   "reaction_energy": 33,
   "type": "hydrogen transfer between molecules"
  },
  {
   "product": "N#CC[C@@H]1C(=O)N=C([O-])[C@@H]1Cl",
   "barrier": 354,
   "reaction_energy": 23,
   "type": "addition"
  },
  {
   "product": "N#CCCl.O=C1C=C=C([O-])N1",
   "barrier": 415,
   "reaction_energy": 255,
   "type": "substitution at carbon"
  }
 ]
}